Isomers, calculated energies in kcal/mol (gas phase, no zero-point energy; best shapes found; ±0.6 kcal/mol)

C=CO[Si@@H](Br)[C@@](C)(O)Br < C[C@@H]1O[Si@H](C)C(Br)(Br)O1 < C=CO[SiH](C)C(O)(Br)Br
0, 15, 27